Computed reactions and their energies (electronic energies, gas phase; reactants and products apart; closed-shell steps only; from a machine-learned potential, ±2 kJ/mol)

product, reaction energy (kJ/mol)

From CC1(C=O)CC[SiH2]S1
CC1=C[OH+][SiH]([S-])CC1	19
C=C(C=O)CC[SiH2]S	66
C[C@@]12CC[C@@H]1O[SiH2]S2	-46
C[C@@]12CC[Si@@H](OC1)S2	-126
C/C(C=O)=C/C[SiH2]S	54
CC(=C=O)CC[SiH2]S	78
C=C1CC[SiH2]S1.C=O	135
C[C@@]12C[C@@H]([SiH2]S1)[C@@H]2O	83

From CNC(C)(F)CS
C/[NH+]=C(\C)C[S-].F	117
CN/C(C)=C\S.F	68
CN/C(C)=C/S.F	73
C=C(CS)NC.F	73
C=S.CNC(C)F	127

From C=C1N=CCC(C)=C1NN
C=C1N=CCC(C)/C1=N/N	-29
C=C1N=CCC2(C)[NH2+]N[C-]12	325
CC1=C2NNCC2N=CC1	-32

From CN1CC(=S)O1.CNSN(C)O
CNSN(C)OC(=S)CN(C)O	-84